[R]CN=NC (loss of nitrogen): calculated barriers for 10 substituents R (gas phase, electronic energies; products apart; lowest routes found)

R = methylthio: C/N=N\CSC → CCSC.N#N

| R | barrier (kcal/mol) | reaction energy (kcal/mol) |
|---|---|---|
| ethynyl | 38 ± 2 | -67 ± 1 |
| methoxycarbonyl | 43 ± 2 | -68 ± 1 |
| methylthio | 44 ± 2 | -65 ± 1 |
| methylsulfinyl | 46 ± 2 | -66 ± 1 |
| methoxy | 46 ± 2 | -63 ± 1 |
| cyclopropyl | 48 ± 2 | -64 ± 1 |
| oxiranyl | 48 ± 2 | -65 ± 1 |
| 2-oxopropyl | 50 ± 2 | -63 ± 1 |
| fluoromethyl | 50 ± 2 | -65 ± 1 |
| fluoro | 53 ± 2 | -66 ± 1 |